Calculated reactions, lowest barriers found (electronic energies, gas phase; products apart)

{
  "reactant": "CN(O)/C(N)=N\\NC#CN",
  "reactions_kcal_mol": [
    {
      "product": "C[NH+](O)C(=N)[N-]NC#CN",
      "barrier": 49.9,
      "reaction_energy": 18.0,
      "error": 0.7,
      "type": "[1,3] hydrogen shift"
    },
    {
      "product": "CN(O)/C(N)=N\\N[C]C=N",
      "barrier": 70.7,
      "reaction_energy": -0.1,
      "error": 0.7,
      "type": "[1,2] hydrogen shift"
    }
  ]
}

{
  "reactant": "CC1=C2CCC2(C)C1",
  "reactions_kcal_mol": [
    {
      "product": "C=C(C)C1=C(C)CC1",
      "barrier": 26.8,
      "reaction_energy": -32.6,
      "error": 0.3,
      "type": "ring opening"
    }
  ]
}

{
  "reactant": "CC1NC(=O)C(=O)OP1",
  "reactions_kcal_mol": [
    {
      "product": "CC1N=C(O)C(=O)OP1",
      "barrier": 43.3,
      "reaction_energy": 6.7,
      "error": 0.6,
      "type": "[1,3] hydrogen shift"
    },
    {
      "product": "C=CPOC(=O)C(=N)O",
      "barrier": 67.9,
      "reaction_energy": 18.2,
      "error": 0.6
    },
    {
      "product": "C[C@H]1NC(=O)[C@]2(O)OP12",
      "barrier": 70.0,
      "reaction_energy": 9.5,
      "error": 0.7
    },
    {
      "product": "C.O=c1nc[pH]oc1=O",
      "barrier": 106.7,
      "reaction_energy": 32.6,
      "error": 0.6,
      "type": "loss of methane"
    }
  ]
}